Easiest reactions found, calculated (electronic energies, gas phase; products apart; closed-shell steps only; from a machine-learned potential)

reaction, barrier, reaction energy (kcal/mol)
O=C1C=C(OCO)C1 -> C=O.O=C1CC(=O)C1 | 37 ± 1 | 11 ± 1
O=C1C=C(OCO)C1 -> C=O.O=C1C=C(O)C1 | 52 ± 1 | 16 ± 1
O=C1C=C(OCO)C1 -> OCOC1=CC(O)=C1 | 89 ± 1 | 51 ± 1
CCC1(C)S[NH2+][BH-]1C -> CBN.CCC(C)=S | 26 ± 1 | -16 ± 1
CCC1(C)S[NH2+][BH-]1C -> CCC(C)(C)[BH-]1[NH2+]S1 | 42 ± 1 | -8 ± 1
CCC1(C)S[NH2+][BH-]1C -> C/C=C(\C)[BH-](C)[NH2+]S | 44 ± 1 | 14 ± 1
CCC1(C)S[NH2+][BH-]1C -> CCSC1(C)[NH2+][BH-]1C | 73 ± 1 | -2 ± 1
C#CC1=C(C=N)C1 -> C1=CNC=C2CC=12 | 54 ± 1 | 15 ± 1
C#CC1=C(C=N)C1 -> C=C=C1CC12C=N2 | 64 ± 2 | 21 ± 1
C#CC1=C(C=N)C1 -> C#CC1=CC/1=C/N | 101 ± 2 | 13 ± 1
CO/N=C(/C=C=S)CC#N -> CONC(=C=C=S)CC#N | 57 ± 1 | 17 ± 1
CO/N=C(/C=C=S)CC#N -> C=C=NC(=S)C=C=NOC | 61 ± 1 | 39 ± 1
CO/N=C(/C=C=S)CC#N -> CO/N=C(/C#CS)CC#N | 69 ± 1 | 16 ± 1
C/N=N/C(C)(C=N)N=S -> C=NN1N(S)C1(C)C=N | 55 ± 2 | 14 ± 2
C/N=N/C(C)(C=N)N=S -> C=NNC(C)(C=N)N=S | 67 ± 2 | -1 ± 2
C[C@]1(Cl)O[C@@H](S)[C@@H](N)CS1 -> C=C1O[C@@H](S)[C@@H](N)CS1.Cl | 33 ± 1 | 18 ± 1
C[C@]1(Cl)O[C@@H](S)[C@@H](N)CS1 -> C[C@@](O)(Cl)SC[C@H](N)C=S | 45 ± 1 | 9 ± 1
C[C@]1(Cl)O[C@@H](S)[C@@H](N)CS1 -> C=C(Cl)SC[C@H](N)[C@@H](O)S | 71 ± 1 | 14 ± 1
C[C@]1(Cl)O[C@@H](S)[C@@H](N)CS1 -> C=C(Cl)O[C@@H](S)[C@@H](N)CS | 75 ± 1 | 21 ± 1
C[C@]1(Cl)O[C@@H](S)[C@@H](N)CS1 -> C=C(N)[C@H](S)O[C@@](C)(S)Cl | 84 ± 2 | 14 ± 1
C[C@]1(Cl)O[C@@H](S)[C@@H](N)CS1 -> CC(Cl)(OC=S)SCCN | 96 ± 1 | 14 ± 1
C/C=C(CC)/C(O)=C(/C)O -> CCC(CC)=C(O)C(C)=O | 25 ± 1 | -15 ± 1
C/C(Cl)=C(/C#CF)C(C)N -> C/C(Cl)=C1/[C-]=C(F)[NH2+]C1C | 22 ± 1 | 20 ± 1
C/C(Cl)=C(/C#CF)C(C)N -> C=CN.CC(Cl)=C=C=CF | 57 ± 1 | 19 ± 1
C/C(Cl)=C(/C#CF)C(C)N -> C=C/C(C#CF)=C(\C)Cl.N | 73 ± 1 | 14 ± 1